Calculated reactions (gas phase, no zero-point energy; ±0.7 kcal/mol)

C=C(C)OC(C)(CC)C[SiH3]
* CC(C)=O.CC/C(C)=C/[SiH3], Ea = 38.0 kcal/mol
* C/C=C(/C)C[SiH3].CC(C)=O, Ea = 38.2 kcal/mol
* CC(C)=O.CC/C(C)=C\[SiH3], Ea = 38.8 kcal/mol
* C/C=C(\C)C[SiH3].CC(C)=O, Ea = 40.0 kcal/mol
* C=C(CC)C[SiH3].CC(C)=O, Ea = 40.3 kcal/mol
* C=C(C)O.CC/C(C)=C/[SiH3], Ea = 54.8 kcal/mol
* C=C(C)O.C=C(CC)C[SiH3], Ea = 54.9 kcal/mol
* C=C=C.CCC(C)(O)C[SiH3], Ea = 78.1 kcal/mol
* C#CC.CCC(C)(O)C[SiH3], Ea = 79.0 kcal/mol

O/C(F)=C/OP
* OC(F)/C=[O+]\[PH-], Ea = 43.7 kcal/mol
* F.O=C=COP, Ea = 53.5 kcal/mol
* O=CC(O)(F)P, Ea = 53.7 kcal/mol
* O=C(F)COP, Ea = 55.6 kcal/mol